Calculated reactions, lowest barriers found (gas phase, no zero-point energy; reactants and products apart; closed-shell steps only; from a machine-learned potential)

Reactions of ClC1=C=COCO1
1. C#CC(=O)Cl.C=O; barrier 62 ± 2 kJ/mol; ΔE = -57 ± 2 kJ/mol  (retro-[4+2] cycloaddition)
2. C=O.O=CC#CCl; barrier 140 ± 2 kJ/mol; ΔE = 1 ± 2 kJ/mol  (retro-[4+2] cycloaddition)
3. ClC#CC1OCO1; barrier 262 ± 2 kJ/mol; ΔE = 12 ± 2 kJ/mol  ([1,3] shift of a group)
Reactions of O=C(CBr)N1CC=N1
1. C=C/N=N/C(=O)CBr; barrier 159 ± 2 kJ/mol; ΔE = 20 ± 2 kJ/mol  (ring opening)
2. C#N.C=NC(=O)CBr; barrier 182 ± 9 kJ/mol; ΔE = -48 ± 2 kJ/mol  (retro-[2+2] cycloaddition)
3. C=C/N=N\C(=O)CBr; barrier 191 ± 2 kJ/mol; ΔE = 20 ± 2 kJ/mol  (ring opening)
4. O=C(CBr)[N+]1=CC[N-]1; barrier 222 ± 2 kJ/mol; ΔE = 141 ± 2 kJ/mol  ([1,2] hydrogen shift)
5. O/C(=C/Br)N1CC=N1; barrier 273 ± 2 kJ/mol; ΔE = 86 ± 2 kJ/mol  ([1,3] hydrogen shift)
Reactions of C=NC(C)(Br)NS
1. Br.C=N/C(C)=N\S; barrier 70 ± 2 kJ/mol; ΔE = 54 ± 2 kJ/mol  (loss of hydrogen bromide)
2. C/C(=N\CBr)NS; barrier 86 ± 3 kJ/mol; ΔE = -25 ± 2 kJ/mol  ([1,3] shift of a group)
3. Br.C=NC(=C)NS; barrier 99 ± 2 kJ/mol; ΔE = 90 ± 2 kJ/mol  (loss of hydrogen bromide)
Reactions of C=CC(C)(S)CS
1. C/C=C(\C)S.C=S; barrier 175 ± 2 kJ/mol; ΔE = 105 ± 2 kJ/mol
2. C[C@H]1SC[C@]1(C)S; barrier 218 ± 9 kJ/mol; ΔE = -25 ± 2 kJ/mol
3. C=C.CC(=S)CS; barrier 234 ± 9 kJ/mol; ΔE = 88 ± 2 kJ/mol  (loss of ethylene)
4. C[C@H]1S[C@@]1(C)CS; barrier 242 ± 9 kJ/mol; ΔE = -32 ± 2 kJ/mol
5. C=CC(C)=S.CS; barrier 336 ± 2 kJ/mol; ΔE = 69 ± 2 kJ/mol  (loss of methanethiol)
6. C=CC(C)S.C=S; barrier 352 ± 2 kJ/mol; ΔE = 116 ± 2 kJ/mol
Reactions of CNCCCC=S
1. CN1CCCCS1; barrier 228 ± 2 kJ/mol; ΔE = -42 ± 2 kJ/mol
2. CNCC/C=C/S; barrier 245 ± 2 kJ/mol; ΔE = -1 ± 2 kJ/mol  ([1,3] hydrogen shift)
3. C=CCNC.C=S; barrier 270 ± 9 kJ/mol; ΔE = 122 ± 2 kJ/mol
4. C=CCC=S.CN; barrier 286 ± 2 kJ/mol; ΔE = 79 ± 2 kJ/mol  (loss of methylamine)
5. C=NC.CCC=S; barrier 446 ± 2 kJ/mol; ΔE = 74 ± 2 kJ/mol
Reactions of C=NC1CCN[SiH2]1
1. C=CN[SiH2]/C=N\C; barrier 209 ± 2 kJ/mol; ΔE = 58 ± 2 kJ/mol
2. C/N=C\CCN=[SiH2]; barrier 276 ± 2 kJ/mol; ΔE = 175 ± 2 kJ/mol
3. C=N[C@H]1[SiH2][C@H]1CN; barrier 322 ± 2 kJ/mol; ΔE = 184 ± 2 kJ/mol
4. C=CC(N=C)[SiH2]N; barrier 323 ± 2 kJ/mol; ΔE = 29 ± 2 kJ/mol
5. C=NCCCN=[SiH2]; barrier 402 ± 2 kJ/mol; ΔE = 177 ± 2 kJ/mol
6. C1N[C@H]2C[C@@H]1N[SiH2]2; barrier 427 ± 2 kJ/mol; ΔE = -28 ± 2 kJ/mol
7. C=NC1CN[SiH2]C1; barrier 433 ± 3 kJ/mol; ΔE = -13 ± 2 kJ/mol
Reactions of CCC(OC)[B-]1(C)C[NH2+]1
1. CCC(CB(C)N)OC; barrier 240 ± 3 kJ/mol; ΔE = -151 ± 3 kJ/mol
2. CCC(C)B1CN1.CO; barrier 255 ± 3 kJ/mol; ΔE = 86 ± 3 kJ/mol  (loss of methanol)
3. C=[NH+][BH-](C)C(CC)OC; barrier 299 ± 3 kJ/mol; ΔE = 43 ± 3 kJ/mol
Reactions of BC1=CNCN1.COC#CNN
1. [BH2-]=C1NCNC1C(=C=[NH+]N)OC; barrier 37 ± 4 kJ/mol; ΔE = -30 ± 9 kJ/mol  (addition)
2. BC1C=NCN1.COC=C=NN; barrier 138 ± 4 kJ/mol; ΔE = -61 ± 4 kJ/mol